Calculated relative energies of isomers, kJ/mol (electronic energies, gas phase; best shapes found; from a machine-learned potential, ±2 kJ/mol)

| isomer | energy |
|---|---|
| C=C/C=C(/C)[SiH](C)C | 0 |
| CC#C[SiH](C)CCC | 25 |
| CC=C=C(C)[SiH](C)C | 38 |

| isomer | energy |
|---|---|
| C[C@H]1[C@H](C)CN(N)[C@@H]1O | 0 |
| C=C[C@H](C)[C@@H](O)N(C)N | 89 |
| C[C@H]1[C@H](C)O[C@H]1N(C)N | 105 |